Lowest calculated barriers found (gas phase, electronic energies; products apart; closed-shell steps only; machine-learned potential)

C#CCC(C)N=[N+]=[N-]
  C#CCC(C)=N.N#N   ΔE -222 ± 2 kJ/mol   barrier 170 ± 9 kJ/mol
  C#CC/C=N/C.N#N   ΔE -184 ± 2 kJ/mol   barrier 174 ± 9 kJ/mol
  C#CC/N=C\C.N#N   ΔE -171 ± 2 kJ/mol   barrier 185 ± 9 kJ/mol
  C#C/C=C\C.[N-]=[N+]=N   ΔE 70 ± 2 kJ/mol   barrier 189 ± 2 kJ/mol
  C#CCC=C.[N-]=[N+]=N   ΔE 91 ± 2 kJ/mol   barrier 194 ± 2 kJ/mol
  C#CC/C(C)=N/N=N   ΔE 44 ± 2 kJ/mol   barrier 256 ± 2 kJ/mol
  C=C=C[N+](=[N-])/N=C/C   ΔE 143 ± 2 kJ/mol   barrier 261 ± 2 kJ/mol

---

CC(O)N=[N+]=[N-]
  CC=O.[N-]=[N+]=N   ΔE 54 ± 2 kJ/mol   barrier 142 ± 2 kJ/mol
  CC(=N)O.N#N   ΔE -268 ± 2 kJ/mol   barrier 148 ± 2 kJ/mol
  C/N=C/O.N#N   ΔE -218 ± 2 kJ/mol   barrier 157 ± 2 kJ/mol
  C=CO.[N-]=[N+]=N   ΔE 93 ± 2 kJ/mol   barrier 181 ± 2 kJ/mol
  C/C=N/N=N\O   ΔE 126 ± 2 kJ/mol   barrier 268 ± 2 kJ/mol

---

COCNC(=O)C(C)N
  COC/N=C(/O)C(C)N   ΔE 67 ± 3 kJ/mol   barrier 223 ± 3 kJ/mol
  C=N.COC(=O)C(C)N   ΔE 78 ± 3 kJ/mol   barrier 274 ± 3 kJ/mol
  COCN/C(O)=C(/C)N   ΔE 98 ± 3 kJ/mol   barrier 293 ± 3 kJ/mol
  C=O.CNC(=O)C(C)N   ΔE 47 ± 3 kJ/mol   barrier 317 ± 3 kJ/mol
  COC[NH2+]/C([O-])=C(\C)N   ΔE 197 ± 3 kJ/mol   barrier 336 ± 3 kJ/mol

---

CCC(N)C(=O)NCO
  CCC(N)/C(O)=N\CO   ΔE 81 ± 3 kJ/mol   barrier 215 ± 3 kJ/mol
  C=O.CCC(N)C(N)=O   ΔE 83 ± 3 kJ/mol   barrier 259 ± 3 kJ/mol
  C=NC(=O)C(N)CC.O   ΔE 116 ± 3 kJ/mol   barrier 260 ± 3 kJ/mol
  CC[C@@H]1N[C@@]1(O)NCO   ΔE 150 ± 3 kJ/mol   barrier 267 ± 3 kJ/mol
  CC[C@@H](N)[C@@]1(O)NCO1   ΔE 124 ± 3 kJ/mol   barrier 278 ± 3 kJ/mol
  CC/C(N)=C(\O)NCO   ΔE 113 ± 3 kJ/mol   barrier 312 ± 3 kJ/mol

---

C=NC[C@@](N)(F)[C@@H](C)Cl
  C=N/C=C(\N)C(C)Cl.F   ΔE 45 ± 3 kJ/mol   barrier 169 ± 3 kJ/mol
  C=NC/C(N)=C(\C)Cl.F   ΔE 74 ± 3 kJ/mol   barrier 192 ± 3 kJ/mol
  C=NCC(=N)C(C)Cl.F   ΔE 69 ± 3 kJ/mol   barrier 210 ± 3 kJ/mol
  C[C@@H](Cl)[C@]1(F)CNCN1   ΔE -27 ± 3 kJ/mol   barrier 250 ± 3 kJ/mol
  C=NC.CC(Cl)C(=N)F   ΔE 94 ± 3 kJ/mol   barrier 252 ± 3 kJ/mol
  C=CC(N)(F)CN=C.Cl   ΔE 86 ± 3 kJ/mol   barrier 261 ± 3 kJ/mol
  C/C(Cl)=C(\N)F.C=NC   ΔE 138 ± 3 kJ/mol   barrier 285 ± 3 kJ/mol
  C=NC[C@@](C)(N)[C@H](F)Cl   ΔE 31 ± 3 kJ/mol   barrier 363 ± 3 kJ/mol
  C=NCC(=N)F.CCCl   ΔE 88 ± 3 kJ/mol   barrier 452 ± 3 kJ/mol

---

C#CC(N)C(=O)NCC(F)F
  C=C=CN.O=C=NCC(F)F   ΔE 75 ± 3 kJ/mol   barrier 238 ± 3 kJ/mol
  C#C[C@@H]1N[C@]1(O)NCC(F)F   ΔE 150 ± 3 kJ/mol   barrier 258 ± 3 kJ/mol
  C#C/C(N)=C(/O)NCC(F)F   ΔE 54 ± 3 kJ/mol   barrier 285 ± 3 kJ/mol
  Nc1ccoc1NCC(F)F   ΔE -57 ± 3 kJ/mol   barrier 297 ± 3 kJ/mol
  NC1=C=COC1NCC(F)F   ΔE 142 ± 3 kJ/mol   barrier 314 ± 3 kJ/mol
  NC1=CCN(CC(F)F)C1=O   ΔE -164 ± 3 kJ/mol   barrier 379 ± 3 kJ/mol
  C=C1NC1C(=O)NCC(F)F   ΔE 14 ± 3 kJ/mol   barrier 384 ± 3 kJ/mol

---

C[SiH](N)OC#CN
  C[SiH](N)C(N)=C=O   ΔE -30 ± 2 kJ/mol   barrier 138 ± 2 kJ/mol
  C[SiH]=N.NC=C=O   ΔE 217 ± 2 kJ/mol   barrier 240 ± 2 kJ/mol
  C[Si@@H]1N[C@H](N)[C]O1   ΔE 63 ± 2 kJ/mol   barrier 242 ± 2 kJ/mol
  C[SiH](N)O[C]C=N   ΔE 92 ± 2 kJ/mol   barrier 304 ± 2 kJ/mol

---

NCC(=O)NCCC(=O)O
  C=CC(=O)O.N=C(O)CN   ΔE 141 ± 3 kJ/mol   barrier 212 ± 3 kJ/mol
  NCC1=NCCC(O)(O)O1   ΔE 92 ± 3 kJ/mol   barrier 228 ± 3 kJ/mol
  NC/C(O)=N\CCC(=O)O   ΔE 76 ± 3 kJ/mol   barrier 228 ± 3 kJ/mol
  NCC(=O)N1CCC1(O)O   ΔE 115 ± 3 kJ/mol   barrier 285 ± 3 kJ/mol
  C=CC(=O)O.NCC(N)=O   ΔE 91 ± 3 kJ/mol   barrier 314 ± 3 kJ/mol
  CCNC(=O)CN.O=C=O   ΔE -13 ± 3 kJ/mol   barrier 330 ± 3 kJ/mol